Computed reactions, easiest found (gas phase, electronic energies; reactants and products apart; closed-shell steps only; machine-learned potential)

reactant: CC[C@H]1CO[C@H]1[C@@H](C=O)CF
product: CCC(/C=C(\C=O)CF)CO
barrier: 242 ± 3 kJ/mol
reaction energy: -38 ± 3 kJ/mol

reactant: CC[C@H]1CO[C@H]1[C@@H](C=O)CF
product: C=CCC.O=CC(C=O)CF
barrier: 271 ± 3 kJ/mol
reaction energy: 40 ± 3 kJ/mol

reactant: CC[C@H]1CO[C@H]1[C@@H](C=O)CF
product: C=O.CC/C=C\C(C=O)CF
barrier: 277 ± 3 kJ/mol
reaction energy: 55 ± 3 kJ/mol

* * *

reactant: N=C(Cl)C#CBr
product: Cl.N#CC#CBr
barrier: 180 ± 2 kJ/mol
reaction energy: 7 ± 2 kJ/mol

reactant: N=C(Cl)C#CBr
product: N=C=C=C(Cl)Br
barrier: 202 ± 2 kJ/mol
reaction energy: 16 ± 2 kJ/mol

* * *

reactant: CS(=O)NC(=S)Nc1cccs1
product: C[S+](O)N/C([S-])=N/c1cccs1
barrier: 118 ± 4 kJ/mol
reaction energy: 105 ± 4 kJ/mol

reactant: CS(=O)NC(=S)Nc1cccs1
product: C[S+](O)/N=C(\[S-])Nc1cccs1
barrier: 140 ± 4 kJ/mol
reaction energy: 13 ± 4 kJ/mol

reactant: CS(=O)NC(=S)Nc1cccs1
product: CS(=O)N/C(S)=N\c1cccs1
barrier: 148 ± 4 kJ/mol
reaction energy: 42 ± 4 kJ/mol

reactant: CS(=O)NC(=S)Nc1cccs1
product: C[S+](O)N/C([S-])=N\c1cccs1
barrier: 197 ± 4 kJ/mol
reaction energy: 160 ± 4 kJ/mol

reactant: CS(=O)NC(=S)Nc1cccs1
product: CS(=O)/N=C(\[S-])[NH2+]c1cccs1
barrier: 209 ± 4 kJ/mol
reaction energy: 117 ± 4 kJ/mol

reactant: CS(=O)NC(=S)Nc1cccs1
product: C[S+]1N=C([S-])NC2SC=CC2O1
barrier: 277 ± 4 kJ/mol
reaction energy: 119 ± 4 kJ/mol

* * *

reactant: C=C=C1C(C)=CC1(C)CC
product: C=C=CC(C)(C#CC)CC
barrier: 235 ± 2 kJ/mol
reaction energy: 37 ± 2 kJ/mol

reactant: C=C=C1C(C)=CC1(C)CC
product: C=C(C)C1=C(CC)C=C1C
barrier: 374 ± 9 kJ/mol
reaction energy: 63 ± 2 kJ/mol

* * *

reactant: O=CNC(=S)NCCl
product: O=C/N=C(/S)NCCl
barrier: 154 ± 2 kJ/mol
reaction energy: 68 ± 2 kJ/mol

reactant: O=CNC(=S)NCCl
product: N=CO.S=C=NCCl
barrier: 175 ± 2 kJ/mol
reaction energy: 139 ± 2 kJ/mol

reactant: O=CNC(=S)NCCl
product: Cl.O=CNC1=NCS1
barrier: 190 ± 3 kJ/mol
reaction energy: 151 ± 2 kJ/mol

reactant: O=CNC(=S)NCCl
product: O=CN/C(S)=N\CCl
barrier: 191 ± 2 kJ/mol
reaction energy: 79 ± 2 kJ/mol

reactant: O=CNC(=S)NCCl
product: O/C=N/C(=S)NCCl
barrier: 204 ± 2 kJ/mol
reaction energy: 58 ± 2 kJ/mol

reactant: O=CNC(=S)NCCl
product: Cl.[S-]C1=NCOC=[NH+]1
barrier: 206 ± 2 kJ/mol
reaction energy: 205 ± 2 kJ/mol

* * *

reactant: O=NC#CC1=NCC1
product: C=NC(=C)C#CN=O
barrier: 143 ± 2 kJ/mol
reaction energy: -24 ± 2 kJ/mol

reactant: O=NC#CC1=NCC1
product: O=NC=C=C1CC=N1
barrier: 311 ± 2 kJ/mol
reaction energy: -32 ± 2 kJ/mol

* * *

reactant: C/C=C(/C)[SiH](O)C(N)N
product: C/C=C(/C)[SiH](O)C=N.N
barrier: 240 ± 3 kJ/mol
reaction energy: 56 ± 3 kJ/mol

* * *

reactant: C[Si](C)(C)NC(=S)NC1CC1
product: C[Si](C)(C)N/C(S)=N\C1CC1
barrier: 158 ± 3 kJ/mol
reaction energy: 73 ± 3 kJ/mol

reactant: C[Si](C)(C)NC(=S)NC1CC1
product: C[Si](C)(C)/N=C(/S)NC1CC1
barrier: 171 ± 3 kJ/mol
reaction energy: 77 ± 3 kJ/mol

reactant: C[Si](C)(C)NC(=S)NC1CC1
product: C=CCNC(=S)N[Si](C)(C)C
barrier: 291 ± 3 kJ/mol
reaction energy: -16 ± 3 kJ/mol

reactant: C[Si](C)(C)NC(=S)NC1CC1
product: C=C(C)NC(=S)N[Si](C)(C)C
barrier: 303 ± 9 kJ/mol
reaction energy: -41 ± 3 kJ/mol

reactant: C[Si](C)(C)NC(=S)NC1CC1
product: CCC1N=C(N[Si](C)(C)C)S1
barrier: 311 ± 3 kJ/mol
reaction energy: -4 ± 3 kJ/mol

reactant: C[Si](C)(C)NC(=S)NC1CC1
product: C1=CC1.C[Si](C)(C)NC(=N)S
barrier: 332 ± 3 kJ/mol
reaction energy: 254 ± 3 kJ/mol

* * *

reactant: C=CCNC(=S)NCCO
product: C=CC/N=C(/S)NCCO
barrier: 174 ± 3 kJ/mol
reaction energy: 80 ± 3 kJ/mol

reactant: C=CCNC(=S)NCCO
product: C=CCNC1(S)NCCO1
barrier: 183 ± 3 kJ/mol
reaction energy: 65 ± 3 kJ/mol

reactant: C=CCNC(=S)NCCO
product: C=CC/N=C(\[S-])[NH2+]CCO
barrier: 184 ± 3 kJ/mol
reaction energy: 88 ± 3 kJ/mol

reactant: C=CCNC(=S)NCCO
product: C=CC[NH2+]/C([S-])=N/CCO
barrier: 191 ± 3 kJ/mol
reaction energy: 100 ± 3 kJ/mol

reactant: C=CCNC(=S)NCCO
product: CC1CN=C(NCCO)S1
barrier: 266 ± 3 kJ/mol
reaction energy: -46 ± 3 kJ/mol

reactant: C=CCNC(=S)NCCO
product: OCCNC1(S)CC=CN1
barrier: 278 ± 3 kJ/mol
reaction energy: 34 ± 3 kJ/mol

reactant: C=CCNC(=S)NCCO
product: OCCNC1=NCCCS1
barrier: 303 ± 3 kJ/mol
reaction energy: -31 ± 3 kJ/mol

reactant: C=CCNC(=S)NCCO
product: C=CC=N.OCCN[C]S
barrier: 354 ± 3 kJ/mol
reaction energy: 245 ± 3 kJ/mol

* * *

reactant: OC1C=CC=CC=C1
product: O[C@H]1[C@@H]2C=CC=C[C@H]12
barrier: 44 ± 1 kJ/mol
reaction energy: 27 ± 1 kJ/mol

reactant: OC1C=CC=CC=C1
product: OC1=CC=CCC=C1
barrier: 149 ± 1 kJ/mol
reaction energy: -20 ± 1 kJ/mol

reactant: OC1C=CC=CC=C1
product: C1=CC[C@H]2O[C@H]2C=C1
barrier: 303 ± 1 kJ/mol
reaction energy: 68 ± 1 kJ/mol

reactant: OC1C=CC=CC=C1
product: C1=C[C@H]2C=C[C@@H](C1)O2
barrier: 315 ± 2 kJ/mol
reaction energy: 18 ± 1 kJ/mol

reactant: OC1C=CC=CC=C1
product: O[C@H]1C=C[C@H]2C=C[C@@H]21
barrier: 370 ± 2 kJ/mol
reaction energy: 243 ± 2 kJ/mol

* * *

reactant: CCC(C)(C)C1(F)[BH2-][S+]1C
product: CCC(C)(C)C(F)BSC
barrier: 101 ± 3 kJ/mol
reaction energy: -91 ± 3 kJ/mol

reactant: CCC(C)(C)C1(F)[BH2-][S+]1C
product: C=[S+][BH2-]C(F)C(C)(C)CC
barrier: 212 ± 3 kJ/mol
reaction energy: 79 ± 3 kJ/mol

reactant: CCC(C)(C)C1(F)[BH2-][S+]1C
product: CCC(C)(C)C1=[BH-][S+]1C.F
barrier: 295 ± 3 kJ/mol
reaction energy: 76 ± 3 kJ/mol

reactant: CCC(C)(C)C1(F)[BH2-][S+]1C
product: CCC(C)(C)C1=[S+][BH2-]1.CF
barrier: 325 ± 3 kJ/mol
reaction energy: 100 ± 3 kJ/mol

reactant: CCC(C)(C)C1(F)[BH2-][S+]1C
product: BC[C@](C)(CC)[C@@H](F)SC
barrier: 346 ± 3 kJ/mol
reaction energy: 38 ± 3 kJ/mol

* * *

reactant: CN(N)C(O)=S.SCC1C[SiH2]1
product: C[N+]1(N)[SiH2]CC(CS)C1(O)[S-]
barrier: 132 ± 3 kJ/mol
reaction energy: -133 ± 3 kJ/mol